Loss of acetone: 6 computed examples (electronic energies, gas phase; products apart; closed-shell steps only; ±0.6 kcal/mol)

(barrier, reaction energy; kcal/mol)
- CC1=C(OC(C)(C)O)B1 → CC(C)=O.CC1=C(O)B1: 48.2, 10.6
- CNC(C)(C)OCO → CC(C)=O.CNCO: 63.0, 6.8
- C=NC(C)(O)OC(=C)C → C=NC(C)=O.CC(C)=O: 27.5, -7.7
- C=NC(C)(O)OC(=C)C → C=NC(=C)O.CC(C)=O: 42.2, 6.8
- C=C(C)OC1CP1CO → CC(C)=O.OCP1C=C1: 59.0, 20.3
- CC1=C(OC(C)(C)O)B1 → C/C=[BH-]/C#[O+].CC(C)=O: 46.3, 0.5